Easiest reactions found, calculated (gas phase, electronic energies; reactants and products apart; closed-shell steps only; machine-learned potential)

reaction, reaction energy, barrier (kcal/mol)
F/N=N\C1=N[C@@H]2CC[C@H]12 >> FC1=N[C@@H]2CC[C@H]12.N#N  -80.8 ± 0.6  20.5 ± 0.6
COC(=C=C=C=S)C1C=CO1 >> COC(=C=C=C=S)/C=C/C=O  -32.6 ± 0.8  18.1 ± 0.8
COC(=C=C=C=S)C1C=CO1 >> COC(=C=C=C=S)/C=C\C=O  -29.2 ± 0.8  31.0 ± 0.8
COC(=C=C=C=S)C1C=CO1 >> CO/C(C#CC=S)=C1/C=CO1  -2.8 ± 0.8  58.4 ± 0.8
C=CC1(C)NO1.OC(O)(O)CS >> C[C@@H](SCC(O)(O)O)[C@@]1(C)NO1  -23.5 ± 0.8  48.0 ± 0.9
C=C=C(OC)C(=S)CO >> C=C/C([O+]=C)=C(/[S-])CO  22.4 ± 2.1  43.6 ± 0.7
C=C=C(OC)C(=S)CO >> C=O.CC#CC(=S)CO  8.7 ± 0.6  51.7 ± 0.7
C=C=C(OC)C(=S)CO >> COC1=CCOCC1=S  -24.0 ± 0.6  74.8 ± 0.6
C=C=C(OC)C(=S)CO >> C=C=C(C=S)OC.C=O  23.3 ± 0.6  94.8 ± 0.7
C/C=C/OC=N.CC(N)SCP >> CC[C@@H](OC=N)PCS[C@@H](C)N  -23.8 ± 0.8  45.0 ± 0.8
C/C=C/OC=N.CC(N)SCP >> CC[C@@H](OC=N)PCS[C@H](C)N  -22.9 ± 0.8  47.5 ± 0.9
CC1=NSCC1S >> C[C@@H]1N=[S+]C[C@H]1[S-]  47.5 ± 2.1  49.0 ± 2.1
CC1=NSCC1S >> Cc1ccsn1.S  -0.3 ± 0.5  53.2 ± 0.6
CC1=NSCC1S >> C[C@@]12NSC[C@@H]1S2  13.8 ± 0.5  58.1 ± 0.5
CC1=NSCC1S >> C=C1NSCC1S  17.7 ± 0.5  77.1 ± 0.5
CC1=NSCC1S >> CS/N=C(/C)C=S  19.9 ± 0.5  82.8 ± 0.5
CC1=NSCC1S >> C/C(S)=C(/C)N=S  37.4 ± 2.1  83.1 ± 0.5